Ring opening: 7 computed examples (electronic energies, gas phase; closed-shell steps only; machine-learned potential)

reaction energy, barrier in kcal/mol
NC1=C(N=O)C1>>C=C(N)C#[N+][O-]  -35.5 ± 0.4  16.3 ± 0.5
CC1=CC(C)(F)N1C>>C/N=C(C)/C=C(\C)F  -11.7 ± 0.6  26.5 ± 0.6
F[C@@]12N=C(Cl)[C@@H]1S2>>Fc1nc(Cl)cs1  -56.4 ± 0.5  30.3 ± 2.1
CC1=CC(C)(F)N1C>>C/N=C(C)/C=C(/C)F  -12.8 ± 0.6  32.6 ± 0.6
CN1CC=COC1=C=S>>C[N+](=C=C=S)C/C=C\[O-]  34.9 ± 2.1  35.8 ± 2.1
O=C[C@H]1[C@@H]2C[C@H]1NCS2>>[O-]/C=C/C1CC=[S+]CN1  45.9 ± 2.1  52.1 ± 2.1
Cc1nccn1C>>CC#[N+][CH-]/C=N/C  63.0 ± 0.5  66.2 ± 0.5